Calculated reaction path (electronic energies, gas phase; from a machine-learned potential, ±0.6 kcal/mol)

CP(C)(=O)CCC(=O)O → CP1(C)(O)CCC(=O)O1

20
reactant, positions in Å
C -0.892 0.395 -0.282
P 0.678 -0.495 -0.353
C 1.103 -0.632 -2.090
C 0.323 -2.169 0.195
O 1.723 0.170 0.472
C -1.217 0.869 1.148
C -0.676 2.259 1.457
O -1.411 3.166 1.745
O 0.643 2.426 1.385
H -1.680 -0.263 -0.652
H -0.838 1.246 -0.964
H 2.002 -1.237 -2.191
H 1.305 0.364 -2.480
H 0.294 -1.089 -2.658
H 1.237 -2.756 0.138
H -0.008 -2.146 1.232
H -0.445 -2.633 -0.421
H -0.820 0.169 1.887
H -2.291 0.928 1.287
H 1.108 1.597 1.125

20
transition state, 19.3 kcal/mol above the reactant
C -0.947 0.530 -0.568
P 0.685 -0.206 -0.402
C 1.086 -0.854 -2.022
C 0.660 -1.606 0.706
O 1.839 0.798 -0.127
C -1.677 0.857 0.732
C -0.790 1.647 1.706
O -1.260 2.575 2.337
O 0.414 1.176 1.769
H -1.525 -0.160 -1.189
H -0.788 1.435 -1.163
H 2.095 -1.260 -2.004
H 1.044 -0.048 -2.752
H 0.384 -1.637 -2.305
H 1.616 -2.123 0.636
H 0.500 -1.249 1.718
H -0.138 -2.288 0.411
H -1.967 -0.069 1.235
H -2.585 1.417 0.520
H 1.493 1.233 0.742

20
product, 14.2 kcal/mol relative to the reactant
C -1.010 0.522 -0.686
P 0.657 -0.011 -0.175
C 1.085 -0.839 -1.761
C 0.708 -1.494 0.856
O 1.978 0.895 -0.273
C -1.850 0.865 0.529
C -0.915 1.384 1.608
O -1.285 2.015 2.568
O 0.336 1.041 1.372
H -1.441 -0.252 -1.317
H -0.843 1.398 -1.318
H 2.099 -1.238 -1.721
H 1.037 -0.125 -2.582
H 0.394 -1.654 -1.970
H 1.663 -1.989 0.693
H 0.574 -1.276 1.909
H -0.077 -2.168 0.511
H -2.347 -0.021 0.927
H -2.619 1.609 0.333
H 1.996 1.505 0.475

Bond lengths, start to saddle to product (Å; atoms in order): O9–H20 0.99, 1.49, 1.94; P2–O9 3.40, 2.59, 1.90; O5–H20 1.69, 1.03, 0.96


C=C=NC(Cl)C=C=CF → N#CCC(/C=C/Cl)=C\F ([3,3] sigmatropic shift)

14
reactant, positions in Å
C -1.218 -2.212 -1.351
C -0.043 -1.677 -1.129
N 1.090 -1.233 -0.998
C 1.400 -0.224 0.001
Cl 2.692 -0.885 1.048
C 0.248 0.187 0.867
C -0.190 1.418 0.892
C -0.566 2.667 0.938
F -1.503 3.157 0.110
H -1.895 -1.753 -2.053
H -1.507 -3.108 -0.827
H 1.830 0.631 -0.511
H -0.215 -0.589 1.463
H -0.180 3.402 1.628

14
transition state, 17.9 kcal/mol above the reactant
C -1.131 -0.761 -1.108
C 0.106 -1.297 -1.208
N 1.255 -1.481 -0.912
C 1.764 -0.346 0.279
Cl 3.095 -1.107 1.111
C 0.639 -0.020 1.101
C -0.448 0.553 0.522
C -1.230 1.606 0.448
F -2.362 1.628 -0.280
H -1.462 -0.063 -1.863
H -1.896 -1.340 -0.608
H 2.124 0.417 -0.395
H 0.533 -0.551 2.039
H -1.043 2.543 0.952

14
product, -48.4 kcal/mol relative to the reactant
C -1.206 -0.861 -0.638
C -0.329 -1.646 -1.511
N 0.379 -2.254 -2.193
C 1.785 0.409 1.060
Cl 2.960 0.020 2.254
C 0.568 -0.135 1.049
C -0.449 0.238 0.061
C -0.704 1.522 -0.187
F -1.595 1.897 -1.113
H -2.019 -0.452 -1.233
H -1.638 -1.539 0.102
H 2.125 1.117 0.320
H 0.315 -0.893 1.780
H -0.249 2.355 0.326

Changing bonds at start, saddle and product (Å; atoms numbered as listed): N3–C4 1.45, 1.72, 4.43; C1–C7 4.39, 2.20, 1.51


CC(F)(CO)S/C(N)=N/O → C[C@]1(F)CO[C@](N)(NO)S1

19
reactant, positions in Å
C 1.773 1.910 0.733
C 0.987 0.686 0.312
F 1.449 -0.399 1.053
C 1.209 0.380 -1.164
O 0.528 -0.747 -1.645
S -0.751 1.018 0.742
C -1.511 -0.548 0.449
N -1.264 -1.569 1.313
N -2.351 -0.581 -0.527
O -2.929 -1.877 -0.575
H 1.396 2.799 0.232
H 2.819 1.769 0.466
H 1.698 2.047 1.808
H 2.273 0.177 -1.291
H 0.959 1.283 -1.727
H -0.415 -0.552 -1.665
H -0.373 -1.533 1.780
H -1.554 -2.476 0.986
H -3.536 -1.798 -1.313

19
transition state, 42.4 kcal/mol above the reactant
C 1.839 1.987 0.720
C 1.075 0.732 0.379
F 1.548 -0.298 1.187
C 1.162 0.296 -1.093
O 0.249 -0.675 -1.364
S -0.686 0.994 0.779
C -1.318 -0.597 0.331
N -1.259 -1.587 1.191
N -2.088 -0.641 -0.779
O -2.567 -1.974 -0.957
H 1.430 2.842 0.185
H 2.875 1.845 0.413
H 1.812 2.181 1.790
H 2.206 -0.034 -1.233
H 1.029 1.218 -1.685
H -1.224 -0.470 -1.472
H -0.623 -1.510 1.965
H -1.591 -2.488 0.885
H -3.462 -1.836 -1.278

19
product, 2.1 kcal/mol relative to the reactant
C 1.728 2.145 0.505
C 1.144 0.765 0.692
F 1.885 0.127 1.685
C 1.175 -0.113 -0.549
O 0.290 -1.187 -0.335
S -0.597 0.785 1.146
C -0.957 -0.734 0.171
N -1.573 -1.737 0.960
N -1.888 -0.306 -0.854
O -2.206 -1.444 -1.672
H 1.204 2.677 -0.285
H 2.782 2.056 0.249
H 1.644 2.713 1.428
H 2.170 -0.530 -0.697
H 0.895 0.482 -1.424
H -1.398 0.328 -1.477
H -0.920 -2.049 1.665
H -1.806 -2.517 0.360
H -3.163 -1.473 -1.605

Changing bonds at start, saddle and product (Å; atoms numbered as listed): O5–H16 0.96, 1.49, 2.54; O5–C7 2.93, 2.31, 1.42; N9–H16 2.25, 1.12, 1.02